Addition, calculated (electronic energies, gas phase; relative to separate molecules; closed-shell steps only)

barrier, reaction energy in kJ/mol
- C#CC(N)C=O.OC1C=C(Br)C1 → N[C@@H](C=O)/C=C/[C@]1(Br)C=C(O)C1: 170 ± 4, -195 ± 4
- FC1=CC=[PH]=N1.N/N=C1C=C/1Br → N/N=C1/[C@@H]([C@@H]2C=PN=C2F)[C@@H]1Br: 55 ± 4, -167 ± 4
- CS(=O)(=O)CC=O.[CH2-][S+](C)C → [CH2-][S+](C)CS(C)(=O)(O)CC=O: 339 ± 4, 236 ± 3
- C=NC(C)N=S.N=CC#CSN → CC(N=S)NC/N=C\C#CSN: 167 ± 9, -72 ± 9
- C=CC1=C(C)NO1.CC(=N)C=C=O → CC(=N)C(=C=O)C/C=C1/ONC1C: 163 ± 4, -97 ± 4
- O=C(Cl)C1CO1.OC(O)=CC=S → OC(O)(C=C=S)O[C@@H](Cl)[C@H]1CO1: 251 ± 4, 71 ± 4
- FC1=CC=NC1.N=C1CC1C=O → N=C1C[C@@H]1[C@@H](O)[C@H]1C=NC=C1F: 129 ± 4, -45 ± 4
- CC1=COSC1.OCOCS → C[C@@H]1CSO[C@H]1OCOCS: 212 ± 3, -89 ± 3
- C#CCC(=C)Cl.OSc1cc(=S)oo1 → C#C/C=C(\Cl)CC1(SO)CC(=S)OO1: 141 ± 4, -86 ± 4
- CC1=CC1NN.CCO/C=C/F → CCOC[C@@H](F)NN[C@H]1C=C1C: 230 ± 4, -120 ± 4